Computed reactions and their energies (gas phase, no zero-point energy; reactants and products apart; closed-shell steps only)

reaction, reaction energy (kJ/mol)
C=N/C=C1/CCON1C >> C=C1C=NCN1C.C=O  -93 ± 3
C=N/C=C1/CCON1C >> CN1OCCC12C=NC2  +36 ± 3
C=N/C=C1/CCON1C >> C=N[C]C1CCON1C  +127 ± 3
C=N/C=C1/CCON1C >> C=C/C(=C/N=C)N(C)O  +36 ± 3
CNC(C)(CF)ON >> CC(=O)CF.CNN  -13 ± 2
CNC(C)(CF)ON >> C/N=C(\C)ON.CF  +54 ± 2
CCO/C=C\C(C)O >> C=C.CC(O)CC=O  +29 ± 1
CCO/C=C\C(C)O >> C=C/C=C\OCC.O  +45 ± 1
CCO/C=C\C(C)O >> CCOC(C)/C=C\O  -20 ± 1
CCO/C=C\C(C)O >> CCOC[C@H]1O[C@@H]1C  +51 ± 1
CCO/C=C\C(C)O >> CC=C=COCC.O  +107 ± 1
C=CC/C=C\Cl.C=CCP(C)O >> CC(C/C=C\C=C/Cl)CP(C)O  -123 ± 4
C=CC/C=C\Cl.C=CCP(C)O >> C=CCCC(Cl)OP(C)CC=C  -73 ± 4
CC(=O)OCCC(C)(C)C >> C=CC(C)(C)C.CC(=O)O  +62 ± 2
CC(=O)OCCC(C)(C)C >> C=C(O)OCCC(C)(C)C  +108 ± 2
CC(=O)OCCC(C)(C)C >> C=C=O.CC(C)(C)CCO  +174 ± 2
CC(=O)OCCC(C)(C)C >> C=O.CC(=O)CC(C)(C)C  +132 ± 2
CC(=O)OCCC(C)(C)C >> COCCC(C)(C)C.[C-]#[O+]  +126 ± 2
CC(=O)OCCC(C)(C)C >> C=C(C)C.CCOC(C)=O  +90 ± 2
CC(=O)OCCC(C)(C)C >> C[C@H]1OC[C@H](C(C)(C)C)O1  +71 ± 2
CC(=O)OCCC1CO1 >> C=CC1CO1.CC(=O)O  +64 ± 2
CC(=O)OCCC1CO1 >> CC(=O)OCCCC=O  -93 ± 2
CC(=O)OCCC1CO1 >> CC(=O)CCOC(C)=O  -120 ± 2
CC(=O)OCCC1CO1 >> CC(=O)OC/C=C/CO  -38 ± 2
CC(=O)OCCC1CO1 >> CC(=O)OC/C=C\CO  -31 ± 2
CC(=O)OCCC1CO1 >> C=C(O)OCCC1CO1  +125 ± 2
CC(=O)OCCC1CO1 >> C=C=O.OCCC1CO1  +166 ± 2
CC(=O)OCCC1CO1 >> C[C@]12CO[C@H](CCO1)O2  -46 ± 2
CC(=O)OCCC1CO1 >> C=CCOCOC(C)=O  -16 ± 2